Computed reactant, transition state and product (gas phase, electronic energies; ±0.7 kcal/mol)

O=C1OCNSCO1 → C1NSCO1.O=C=O (loss of carbon dioxide)

Start (Å)
O 0.9 -2.1 1.5
C 0.3 -1.4 0.8
O 0.8 -0.9 -0.4
C 1.4 0.4 -0.3
N 0.5 1.4 -0.6
S -0.9 1.5 0.3
C -1.6 -0.2 0.1
O -1.0 -1.1 1.0
H 2.2 0.4 -1.0
H 1.7 0.6 0.8
H 0.3 1.4 -1.6
H -2.6 -0.1 0.5
H -1.6 -0.5 -0.9

Saddle point (Å), 29 kcal/mol above the start
O 0.1 -1.7 -0.9
C 0.7 -1.4 0.2
O 1.8 -1.5 0.6
C 1.2 1.2 -0.2
N 0.2 1.0 -1.0
S -1.4 1.3 -0.4
C -1.4 -0.3 0.7
O -0.2 -0.6 1.2
H 2.1 0.8 -0.5
H 1.0 1.7 0.8
H 0.3 0.4 -1.8
H -2.1 -0.1 1.5
H -1.8 -1.1 0.0

Product (Å), -14 kcal/mol from the start
O 0.1 -3.0 -0.5
C 1.1 -2.4 -0.5
O 2.1 -1.8 -0.6
C 0.7 1.0 0.5
N 0.3 1.6 -0.7
S -1.4 1.5 -0.7
C -1.4 0.0 0.4
O -0.1 -0.2 0.7
H 1.7 0.7 0.5
H 0.4 1.7 1.3
H 0.6 1.0 -1.5
H -2.0 0.3 1.3
H -1.9 -0.9 -0.0

Changing bonds at start, saddle and product (Å; atoms numbered as listed): C2–O8 1.35, 1.58, 2.72; O3–C4 1.44, 2.87, 3.29; C4–O8 3.10, 2.59, 1.43


C[C@H]1CC[C@H](C)N(C)OC1=O → C/N=C(\C)CCC(C)C(=O)O

Start (Å)
C -0.9 0.5 -2.5
C -1.3 -0.5 -1.5
C -0.1 -1.4 -1.1
C 1.1 -0.6 -0.6
C 0.8 0.3 0.6
C 2.1 0.4 1.5
N -0.4 -0.2 1.3
C -0.4 0.2 2.7
O -1.5 0.6 0.8
C -2.1 0.2 -0.4
O -3.2 0.6 -0.6
H -1.8 1.0 -2.9
H -0.3 1.3 -2.1
H -0.4 0.0 -3.4
H -2.1 -1.2 -1.9
H -0.4 -2.1 -0.3
H 0.2 -2.0 -1.9
H 1.9 -1.3 -0.3
H 1.6 -0.1 -1.4
H 0.6 1.3 0.2
H 2.9 0.7 0.8
H 2.0 1.2 2.2
H 2.3 -0.5 1.9
H 0.4 -0.3 3.2
H -1.4 -0.1 3.1
H -0.3 1.3 2.9

Saddle point (Å), 37 kcal/mol above the start
C -1.1 0.1 -2.8
C -1.3 -0.6 -1.5
C -0.0 -1.4 -1.1
C 1.1 -0.6 -0.5
C 0.7 0.2 0.8
C 1.9 1.0 1.5
N -0.1 -0.5 1.6
C -0.5 0.1 2.9
O -2.0 -0.2 0.7
C -1.6 0.3 -0.4
O -1.2 1.5 -0.4
H -2.0 0.7 -3.1
H -0.2 0.8 -2.7
H -0.9 -0.5 -3.6
H -2.1 -1.3 -1.7
H -0.3 -2.1 -0.3
H 0.4 -1.9 -2.0
H 1.9 -1.2 -0.3
H 1.5 0.2 -1.2
H 0.0 1.1 0.4
H 2.4 1.5 0.7
H 1.5 1.7 2.2
H 2.5 0.3 1.9
H 0.4 -0.2 3.5
H -1.4 -0.4 3.2
H -0.6 1.1 2.8

Product (Å), -39 kcal/mol from the start
C -1.1 0.2 -2.8
C -1.4 -0.5 -1.5
C -0.1 -1.4 -1.0
C 1.1 -0.6 -0.6
C 1.0 -0.2 0.9
C 2.1 0.8 1.4
N 0.1 -0.6 1.6
C 0.1 -0.2 3.0
O -2.9 0.2 0.2
C -1.9 0.4 -0.4
O -1.2 1.5 -0.3
H -2.0 0.8 -3.1
H -0.3 0.9 -2.7
H -0.8 -0.5 -3.6
H -2.2 -1.3 -1.7
H -0.5 -2.0 -0.2
H 0.2 -2.0 -1.9
H 2.0 -1.1 -0.7
H 1.2 0.4 -1.1
H -1.6 2.0 0.4
H 2.8 1.0 0.6
H 1.7 1.7 1.8
H 2.7 0.3 2.2
H 1.0 -0.4 3.5
H -0.7 -0.8 3.5
H -0.1 0.8 3.1

Bond lengths, start to saddle to product (Å; atoms in order): C5–H20 1.10, 1.19, 3.46; N7–O9 1.46, 2.06, 3.37; O11–H20 3.93, 1.50, 0.97